Computed reactant, transition state and product (gas phase, no zero-point energy; machine-learned potential, ±6 kJ/mol)

FC/C=C/[C@@H]1C[C@H]1[C@@H]1CO1 → O=CC[C@@H]1C[C@H]1/C=C/CF

Reactant (Å):
C -0.95 0.08 -0.96
C -1.02 0.36 0.51
C 0.01 -0.61 -0.04
C 1.44 -0.27 0.01
C 2.09 0.53 -0.84
C -2.14 -0.13 1.35
C -3.08 -1.15 0.91
O -3.47 0.22 0.95
C 3.53 0.86 -0.70
F 3.69 2.23 -0.48
H -1.74 -0.50 -1.40
H -0.57 0.88 -1.58
H -0.61 1.32 0.82
H -0.22 -1.65 0.17
H 2.00 -0.68 0.85
H 1.58 0.96 -1.69
H -1.98 -0.04 2.42
H -3.00 -1.57 -0.09
H -3.56 -1.78 1.65
H 4.10 0.62 -1.60
H 3.97 0.34 0.15

Transition state (Å), 241 kJ/mol above it:
C -0.94 0.48 -0.95
C -0.95 0.57 0.59
C -0.13 -0.49 -0.18
C 1.34 -0.38 -0.07
C 2.12 0.34 -0.87
C -2.14 0.18 1.30
C -3.00 -0.96 0.99
O -4.30 -0.73 0.98
C 3.60 0.41 -0.69
F 3.98 1.73 -0.42
H -1.86 0.13 -1.40
H -0.44 1.30 -1.45
H -0.37 1.38 1.00
H -0.52 -1.49 -0.10
H 1.79 -0.94 0.74
H 1.71 0.91 -1.69
H -2.53 0.83 2.07
H -2.66 -1.58 0.14
H -2.66 -1.62 1.87
H 4.13 0.11 -1.60
H 3.93 -0.20 0.14

Product (Å), at -86 kJ/mol:
C -1.06 0.69 -0.65
C -0.92 0.45 0.82
C -0.22 -0.46 -0.17
C 1.25 -0.44 -0.25
C 1.97 0.34 -1.07
C -2.10 -0.01 1.66
C -2.88 -1.10 0.98
O -3.83 -0.91 0.27
C 3.46 0.31 -1.09
F 3.97 1.57 -0.80
H -2.01 0.45 -1.10
H -0.56 1.55 -1.07
H -0.25 1.13 1.34
H -0.66 -1.44 -0.29
H 1.78 -1.11 0.42
H 1.49 1.02 -1.76
H -2.77 0.83 1.83
H -2.52 -2.14 1.15
H -1.74 -0.38 2.62
H 3.84 0.04 -2.08
H 3.85 -0.39 -0.35

Bond lengths, start to saddle to product (Å; atoms in order): C6–O8 1.43, 2.36, 2.40; C7–H19 1.08, 1.14, 2.12; C6–H19 2.20, 1.96, 1.09